Computed reactions, easiest found (gas phase, electronic energies; reactants and products apart; closed-shell steps only; ±0.5 kcal/mol)

reaction, reaction energy, barrier (kcal/mol)
[BH3-]C(C#[O+])CC#C -> BC(C=O)CC#C | -17 | 8
[BH3-]C(C#[O+])CC#C -> BC(=C=O)CC#C.[H][H] | 0 | 25
[BH3-]C(C#[O+])CC#C -> C#CCC[BH2-]C#[O+] | -36 | 27
[BH3-]C(C#[O+])CC#C -> BCC(=O)C=C=C | -31 | 37
[BH3-]C(C#[O+])CC#C -> BCC(=O)CC#C | -27 | 41
[BH3-]C(C#[O+])CC#C -> BC1CC=CC1=O | -56 | 81
OCCC(F)Br.S=C1CSNO1 -> F[C@@H](Br)CCO[C@]1(S)CSNO1 | -13 | 29
OCCC(F)Br.S=C1CSNO1 -> F[C@@H](Br)CCO[C@@]1(S)CSNO1 | -12 | 37
OCCC(F)Br.S=C1CSNO1 -> ONSCC(=S)OCCC(F)Br | -10 | 45
OCCC(F)Br.S=C1CSNO1 -> F[C@@H](Br)CCOS[C@@H]1CSNO1 | +5 | 65
OCCC(F)Br.S=C1CSNO1 -> OCC[C@@](F)(Br)[C@@]1(S)CSNO1 | -14 | 72
COP(C)CCO -> C/P=C/CO.CO | +36 | 61
COP(C)CCO -> C=PCCO.CO | +38 | 64
COP(C)CCO -> C=CP(C)OC.O | +11 | 65
COP(C)CCO -> C=O.CPCCO | +30 | 84
COP(C)CCO -> C.C=[O+][P-]CCO | +59 | 84
COP(C)CCO -> C=POC.CCO | +25 | 90
COP(C)CCO -> C=O.COP(C)C | +17 | 91
O=C=C1NC1P.S=C1CP1 -> O=C(SC1=PC1)[C@@H]1N[C@H]1P | -53 | 11
CC1=CC(N)(F)C=NC1 -> CC1=CC(=N)C=NC1.F | +7 | 36
CC1=CC(N)(F)C=NC1 -> C#N.C=C(C)/C=C(\N)F | +26 | 57
CC1=CC(N)(F)C=NC1 -> C[C@@H]1C=N[C@H]2[C@@H]1[C@]2(N)F | +18 | 64
CC1=CC(N)(F)C=NC1 -> C[C@@H]1CN=C[C@@]2(F)N[C@@H]12 | +19 | 93
CC1=CCCC(C)(N=C=N)B1 -> C=C/C=C(/C)B/C(C)=N\C=N | +23 | 58
CC1=CCCC(C)(N=C=N)B1 -> CC1=CCCC(C)(NC#N)B1 | -4 | 78